[R]c1ccccc1: calculated barriers against R (gas phase, electronic energies; closed-shell steps only; lowest routes found; machine-learned potential)

R = 2-hydroxyethyl: OCCc1ccccc1 → OCCC1=C=CC=CC1

barrier, kcal/mol
CC(=O)Oc1ccccc1 → CC(=O)OC1=C=CC=CC1: 105.1 ± 0.6
OCCc1ccccc1 → OCCC1=C=CC=CC1: 106.0 ± 0.4
COCc1ccccc1 → COCC1=C=CC=CC1: 106.8 ± 0.4
Sc1ccccc1 → SC1=C=CC=CC1: 107.5 ± 0.5
FC(F)(F)Oc1ccccc1 → FC(F)(F)OC1=C=CC=CC1: 108.5 ± 0.8
Cc1ccccc1 → CC1=C=CC=CC1: 108.7 ± 0.3
c1ccc(-c2ccco2)cc1 → C1=CC=CCC=1c1ccco1: 109.3 ± 0.5
Oc1ccccc1 → OC1=C=CC=CC1: 110.9 ± 0.3